Computed reactions and barriers (gas phase, no zero-point energy; products apart; closed-shell steps only; ±0.03 eV)

C[C@H](O)[C@@:2]([C@H](C)S)([NH:1]C)[CH3:3]>>C[C@H](O)[C:2]([C@H](C)S)=[CH2:3].C[NH2:1]
broken N1–C2, C3–H4; formed N1–H4
Ea = 3.11 eV; ΔE = 0.80 eV

CN[C@@](C)([C@H](C)O)[C@H:1]([CH3:2])[SH:3]>>CN[C@@](C)([C@H](C)O)[CH:1]=[CH2:2].[SH2:3]
broken C1–S3, C2–H4; formed S3–H4
Ea = 3.28 eV; ΔE = 0.91 eV

CN[C@:1](C)([C@H](C)S)[C@H:2](C)[OH:3]>>CN[C@H:1](C)[C@H](C)S.C[CH:2]=[O:3]
broken C1–C2, O3–H4; formed C1–H4
Ea = 3.74 eV; ΔE = 0.57 eV

C[C@H](O)[C@:2](C)([NH:1]C)[C@H:3](C)S>>CC(O)/[C:2](C)=[N:1]/C.C[CH2:3]S
broken N1–H4, C2–C3; formed C3–H4
Ea = 4.09 eV; ΔE = 0.50 eV

---

COC=[C:1]=C1CCC1=C=[NH:2]>>CO/C=[CH:1]/C1=C(C#[N:2])CC1
broken N2–H3; formed C1–H3
Ea = 1.53 eV; ΔE = -2.00 eV

CO[CH:1]=C=C1CCC1=[C:2]=N>>CO[C:1]#CC1=C([CH:2]=N)CC1
broken C1–H3; formed C2–H3
Ea = 2.17 eV; ΔE = -0.12 eV

C[O:1][CH:2]=C=C1CCC1=[C:3]=N>>C[O:1][C:3](=N)C1=C(C#[CH:2])CC1
broken O1–C2; formed O1–C3
Ea = 2.37 eV; ΔE = -1.00 eV

N=C=C1CC[C:4]1=C=[CH:3][O:2][CH3:1]>>N=C=C1CC[CH:4]1C#[CH:3].[CH2:1]=[O:2]
broken C1–H5, O2–C3; formed C4–H5
Ea = 2.40 eV; ΔE = 0.70 eV